Computed reactions, easiest found (gas phase, no zero-point energy; products apart; machine-learned potential, ±0.7 kcal/mol)

Reactions of CCC[C@](O)(CS)[C@H](N)F

| product | reaction energy (kcal/mol) | barrier (kcal/mol) |
|---|---|---|
| CCCC(O)(C=N)CS.F | 14.1 | 42.8 |
| CCC/C(=C/S)C(N)F.O | 16.8 | 70.4 |
| CCCC(=O)C(N)F.CS | 14.9 | 93.0 |
| CCCC(=O)CS.NCF | 13.8 | 96.3 |

Reactions of BC(/C=C(\O)CC)C(C)=O

| product | reaction energy (kcal/mol) | barrier (kcal/mol) |
|---|---|---|
| BC(O)(/C=C\C(C)=O)CC | 6.8 | 11.6 |
| B/C=C/C(=O)CC.CC=O | 16.7 | 52.8 |
| CCC1=CC[BH2-][O+]=C(C)O1 | -15.9 | 65.5 |
| B/C=C\C(O)CC.C=C=O | 30.7 | 73.2 |
| BC(C=C=O)C(C)=O.CC | 19.7 | 90.0 |